Computed reactions and their energies (gas phase, no zero-point energy; relative to separate molecules; ±4 kJ/mol)

{"reactant": "C=CN1C=C1C.S=C1C(Cl)N1S", "reactions_kj_mol": [{"product": "C=C[N+]1(C(Cl)/C([S-])=N/S)C=C1C", "reaction_energy": -173}]}